Addition, calculated (electronic energies, gas phase; relative to separate molecules; closed-shell steps only; from a machine-learned potential)

(barrier, reaction energy; kcal/mol)
CC1=C2CC12C.N#CNC=C=N>>C[C@@]1(C(=N)NC=C=N)C2=C[C@@]21C  23.1 ± 0.8  -18.8 ± 0.9
CC(C)=C=CCl.OC1=NCC1Br>>CC(C)/C(=C/Cl)N1CC(Br)C1=O  23.6 ± 0.9  -51.5 ± 0.8
C=NC(=N)CC.F[C@@]1(Cl)S[C@@H]1S>>CC/C(N)=N/C[C@]1(S)S[C@@]1(F)Cl  24.9 ± 0.8  -31.5 ± 0.8
CC1(Br)C=C1.ClCC1=CNC1>>C[C@@]1(Br)C[C@@H]1[C@@H]1NC/C1=C\Cl  25.6 ± 0.8  -50.0 ± 0.8
C=NP.CC(=C=S)CF>>CC(C=S)(CF)CN=P  26.9 ± 0.7  -25.0 ± 0.6
C#CC(=N)F.N=COCBr>>[NH-]C(F)=C=C/[NH+]=C/OCBr  28.8 ± 0.7  23.1 ± 0.7
CC1CCP1.NC1=CCC=C1>>C[C@@H]1CCP1[C@@H]1C=C(N)CC1  29.7 ± 0.8  -23.3 ± 0.8
CC(Br)=C=CS.OB1C=CCO1>>C/C(Br)=C(/CS)C1C=COB1O  30.1 ± 0.8  -33.5 ± 0.8
N=C1CON1.NC1(Br)C=CC1>>N[C@@]1(Br)CC[C@H]1NC1=NOC1  32.1 ± 0.8  -34.0 ± 0.8
C#CC(S)C=N.CNC/C=C/Cl>>C=C([C@H](Cl)/C=C\NC)[C@@H](S)C=N  33.0 ± 0.8  -46.7 ± 0.8
C=N/C=C(\C)N.NPF>>C/N=C/C(C)(N)P(N)F  34.9 ± 2.1  -26.4 ± 0.6
CCC(S)CO.O=CC(O)(O)O>>CC[C@@H](CO)S[C@H](O)C(O)(O)O  35.6 ± 0.8  -17.2 ± 0.8
C#CCN(C)P.CC(F)C(=O)O>>C=C(CN(C)P)OC(=O)C(C)F  35.9 ± 0.8  -27.0 ± 0.8
C=C(N)N.CC1=CCC1>>CC1(CC(N)N)C=CC1  40.4 ± 0.7  -13.1 ± 0.6
CC(N)=O.CC([SiH3])C#N>>C=C(N)OC(=N)C(C)[SiH3]  42.8 ± 0.6  17.4 ± 0.6
C#CC(S)Cl.[C-]#[N+]/C=C/O>>[CH]N(C=C=C(S)Cl)/C=C/O  44.3 ± 0.7  19.2 ± 0.7
CSCC#CCl.N=C(Cl)C=C=O>>CSC=C=C(Cl)C(C=O)C(=N)Cl  44.9 ± 0.8  -24.8 ± 0.8
CCC(=N)N=N.Cn1cnnc1>>CC/C(=N/N)Nc1nncn1C  45.0 ± 0.9  -28.7 ± 0.8
COC(=O)SN.NC(O)CO>>CO[C@@](O)(N[C@@H](O)CO)SN  46.4 ± 0.8  2.7 ± 0.8
CCCC(O)Cl.CS/N=C/CF>>CCC[C@@H](Cl)O[C@@H](CF)NSC  47.1 ± 0.8  -15.2 ± 0.8
N/N=N/C(O)F.O=COC#CF>>N=NN([C@H](O)F)[C@@H](O)OC#CF  47.8 ± 0.8  0.6 ± 0.8
CC(Br)=C=CS.OB1C=CCO1>>CC(Br)(/C=C\S)OB1C=CCO1  52.6 ± 0.8  -25.8 ± 0.8
CN=C=CCCl.COC(F)=S>>COC(F)SN(C)C#CCCl  57.0 ± 0.8  18.9 ± 0.8
CCC=C=O.CC[C@@H]1C[C@H]1Cl>>CC[C@H](C=O)CC[C@@H]1C[C@H]1Cl  61.8 ± 0.8  -22.3 ± 0.8
C=C(OC)C1=NNO1.COC(C)(O)S>>CO[C@@H](CO[C@](C)(S)OC)C1=NNO1  65.7 ± 1.0  -7.5 ± 1.0